Computed barriers for different R in [R]CN with dimethylborane (electronic energies, gas phase; reactants and products apart; lowest routes found; machine-learned potential, ±2 kJ/mol)

R = ethyl: CBC.CCCN → CCC(N)B(C)C.[H][H]

| R | barrier (kJ/mol) | reaction energy (kJ/mol) |
|---|---|---|
| ethynyl | 120 | 10 |
| vinyl | 121 | 14 |
| ethyl | 126 | 20 |
| amino | 127 | 27 |
| fluoromethyl | 127 | 21 |
| aminomethyl | 144 | 18 |
| cyanomethyl | 148 | 18 |